Computed reactions and their energies (gas phase, electronic energies; ±0.5 kcal/mol)

reaction, reaction energy (kcal/mol)
CC(=O)Oc1cccc([O-])c1>>CC(=O)Oc1[c-]c(O)ccc1,32
CC(=O)Oc1cccc([O-])c1>>CC(=O)Oc1cc[c-]c(O)c1,39
CC(=O)Oc1cccc([O-])c1>>CC(=O)OC1=CC(=O)C[C-]=C1,56
CC(=O)Oc1cccc([O-])c1>>CC(=O)Oc1[c-]ccc(O)c1,45